Easiest reactions found, calculated (gas phase, electronic energies; reactants and products apart; from a machine-learned potential)

reaction, barrier, reaction energy (kcal/mol)
C=C(C)C(=S)SN=O >> CC1=C2SS2=NOC1  23.8 ± 0.6  17.6 ± 0.6
C=C(C)C(=S)SN=O >> C=C1CN(O)SC1=S  28.9 ± 0.6  -10.4 ± 0.6
C=C(C)C(=S)SN=O >> CC1=C(SN=O)SC1  30.2 ± 0.6  2.9 ± 0.6
C=C(C)C(=S)SN=O >> CC12CON1SC2=S  76.8 ± 0.7  8.9 ± 0.6
CC(N)(F)C(=O)CS >> C[C@](N)(F)[C@]1(O)CS1  41.5 ± 0.6  3.5 ± 0.6
CC(N)(F)C(=O)CS >> CC(=N)C(=O)CS.F  45.9 ± 0.6  12.9 ± 0.6
CC(N)(F)C(=O)CS >> CC(N)(F)/C(O)=C/S  70.6 ± 0.6  4.4 ± 0.6
CC(N)(F)C(=O)CS >> C=C(N)C(=O)CS.F  74.0 ± 0.6  13.9 ± 0.6
CC(N)(F)C(=O)CS >> CC(N)(F)CC(=O)S  80.1 ± 0.6  -11.0 ± 0.6
CC(N)(F)C(=O)CS >> N[C@]1(F)C[C@@]1(O)CS  81.8 ± 2.1  22.6 ± 0.6
CC(N)(F)C(=O)CS >> C=S.CC(N)(F)C=O  115.4 ± 0.6  32.0 ± 0.6
C=C1N/C1=C\C.OC(=S)OCS >> C[C@H]1S[C@@](O)(OCS)CC2=C1N2  40.5 ± 0.8  8.8 ± 0.8
C=C1N/C1=C\C.OC(=S)OCS >> C[C@H]1C2=C(CS[C@]1(O)OCS)N2  48.2 ± 0.8  11.6 ± 0.8